Loss of hydrogen, calculated (electronic energies, gas phase; closed-shell steps only)

barrier in kcal/mol
- C=[O+]CCC → C1=[O+]CCC1.[H][H]: 45.3 ± 0.2
- CO[SiH2]CON → CO[SiH]1CON1.[H][H]: 58.8 ± 0.5
- [NH2+]=C([BH2-]Cl)CO → N=C(BCl)CO.[H][H]: 59.8 ± 0.4
- CC/C(=C\N)SC → C/C=C(\C=N)SC.[H][H]: 66.4 ± 0.5
- C/C(S)=C1/NC[SiH2]1 → C=NC(=[SiH-])C(C)=[SH+].[H][H]: 69.0 ± 0.5
- CO[SiH2]C=C=O → CO[SiH]=C=C=O.[H][H]: 69.6 ± 0.5
- CP(CN)C(/C=N/O)C1CC1 → CP(CN)C(C#[N+][O-])C1CC1.[H][H]: 70.7 ± 0.8
- NC(CF)NS → N/C(CF)=N\S.[H][H]: 93.7 ± 0.4
- CO[SiH2]C(=O)CO → CO[SiH2]C(=O)C=O.[H][H]: 103.1 ± 0.5
- [C-]#[N+]C(=C=C(F)CN=O)C=N → [C-]#[N+]C(=C=C(F)CN=O)C#N.[H][H]: 105.4 ± 2.1